[1,3] shift of a group: 4 computed examples (gas phase, electronic energies; closed-shell steps only; machine-learned potential)

barrier, reaction energy in kcal/mol
C/C=C(/CC)C(=C=NC)OC | C/C=C(/CC)C(C)(C#N)OC | 43 ± 2 | -29 ± 1
O[C@@]12P[C@@H]1N=C2F | OC1=C(F)N2PC12 | 23 ± 2 | 9 ± 1
COC/N=C\CO | C=NC(CO)OC | 65 ± 1 | -5 ± 1
O=C(/C=C/[O-])CCc1ccccc1 | [CH-]=C(CCc1ccccc1)OC=O | 63 ± 1 | 53 ± 1